Calculated reaction energies (gas phase, no zero-point energy; reactants and products apart; closed-shell steps only)

product, reaction energy (kJ/mol)

Reactions of OCC(CP)SBr
OC[S+](Br)[CH-]CP	+96 ± 2  ([1,2] shift of a group)
C=C(CP)SBr.O	+42 ± 2  (loss of water)
OC(CP)CSBr	-6 ± 2
O=CCCP.SBr	+66 ± 2


Reactions of CNC1=C(C)C1S
CN[C]/C(C)=C\S	-9 ± 2  (ring opening)
C=C1C=C1NC.S	+104 ± 2  (loss of hydrogen sulfide)
C/C=C(\C=S)NC	-135 ± 2
CN=C=C(C)CS	-89 ± 2


Reactions of CN1C=C1C(O)C=O
C=[N+]1C[C-]1C(O)C=O	-6 ± 2  ([1,3] hydrogen shift)
C[C@H]1N=C1[C@@H](O)C=O	-169 ± 3  ([1,3] shift of a group)
C[N+]1=C[C@H]1[C@@H]([O-])C=O	+184 ± 9  ([1,3] hydrogen shift)


Reactions of COC#C[C@H]1P[C@@H]1O
COC#CC(P)C=O	-36 ± 2
COC1=C=CPC1O	+13 ± 2  ([1,3] shift of a group)
COC#CC1C=P1.O	+87 ± 2  (loss of water)
COC#C/C=C/PO	-81 ± 2
COC#CC/P=C/O	-10 ± 2
COC=C=CC(O)=P	-68 ± 2
COC#CC1=[PH]=C1.O	+97 ± 2  (loss of water)
COC#CCPC=O	-32 ± 2


Reactions of C=COCC(S)=C=O
C=C(S)C(=O)CC=O	-94 ± 2  ([3,3] sigmatropic shift)
CC1OCC(=S)C1=O	-82 ± 2
CC1OCC(=C=O)S1	-55 ± 2
C=COCC1SC1=O	-8 ± 2
C=C(S)C=O.C=C=O	+1 ± 2  (loss of ketene)
C=COCC(=S)C=O	+6 ± 2  ([1,3] hydrogen shift)


Reactions of CC[C@]1(C)N[C@@H](N)[C@H]1C#N
CC/C(C)=C/C#N.N=CN	+10 ± 3  (retro-[2+2] cycloaddition)
CCC(C)(C=C=N)NC=N	+58 ± 3
CCC(C)=N.N#C/C=C\N	+21 ± 3  (retro-[2+2] cycloaddition)
CC[C@]1(C)N[C@H]2NC(=N)[C@H]21	+73 ± 3


Reactions of CC(C)(CNCO)C(S)Br
Br.CC(C)(C=S)CNCO	+73 ± 3  (loss of hydrogen bromide)
C=O.CC(C)(CN)C(S)Br	+75 ± 3  (loss of formaldehyde)
C=NCC(C)(C)C(S)Br.O	+54 ± 3  (loss of water)
C[C@]1([C@H](S)Br)CCNC1.O	+3 ± 3  (loss of water)
CC(C)CNCO.S=CBr	+105 ± 3


Reactions of CP(C)C1BC1.OC(S)NS
CP(C)C1C[BH-]1[SH+]/N=C/S.O	-77 ± 3


Reactions of C[C@]12CC[C@H](Br)[C@H]1N2C(=S)Cl
C=C1CC[C@H](Br)[C@H]1/N=C(\S)Cl	+6 ± 3
CC1(/N=C(\S)Cl)C=C(Br)CC1	+4 ± 3
C=C1CC[C@H](Br)[C@H]1/N=C(/S)Cl	-6 ± 3
CC1=CC[C@H](Br)[C@H]1/N=C(/S)Cl	-15 ± 3
C[C@]1(N=C=S)CC[C@H](Br)[C@H]1Cl	-93 ± 3
C[C@@]1(Br)CC[C@@H](Cl)[C@H]1N=C=S	-94 ± 3
Br.C[C@]12CC=C[C@H]1N2C(=S)Cl	+96 ± 3  (loss of hydrogen bromide)


Reactions of C=NC(C)=S.CCN1CC1
CCN1CC1C/N=C(/C)S	-106 ± 3  (addition)
C/C(S)=N/CC(C)N1CC1	-107 ± 3  (addition)


Reactions of N=NCC1(O)OC1=C=C=O
N=NCC(=O)C(=O)C=C=O	-205 ± 3
N=NCC1(O)C(=O)C1=C=O	-26 ± 3  ([1,3] shift of a group)
CC1(O)OC1=C=C=O.N#N	-245 ± 3  (loss of nitrogen)


Reactions of C[C@H]1[C@@H](O)[C@]1(Cl)Br
C/C=C(/Br)C=O.Cl	-22 ± 2  (loss of hydrogen chloride)
C/C=C(\Cl)C(O)Br	-72 ± 2
C/C=C(/Br)C(O)Cl	-63 ± 2